Calculated reactions (gas phase, no zero-point energy; closed-shell steps only)

reaction, barrier (kcal/mol)
C/C=C1\CCON1>>CCC(=N)CC=O  40.5 ± 2.1
C/C=C1\CCON1>>C=C/C(=C\C)NO  81.3 ± 0.5
CC=C=C(CC)OCO>>C/C=C/C(=O)CC.C=O  29.6 ± 0.4
CC=C=C(CC)OCO>>C/C=C\C(=O)CC.C=O  30.1 ± 0.4
CC=C=C(CC)OCO>>CCC#CCC.O=CO  45.9 ± 0.4
CC=C=C(CC)OCO>>C=O.CC=C=C(O)CC  50.8 ± 0.4
CC=C=C(CC)OCO>>CCC1=C(CC)OCO1  60.7 ± 0.4
C#CC(C)(OC)ON>>C=C=C(C)ON.C=O  45.4 ± 0.6
C#CC(C)(OC)ON>>COC=C=C(C)ON  68.7 ± 0.6
C#C/C(Cl)=C\C>>C=C=C(Cl)C=C  49.1 ± 0.5
C#C/C(Cl)=C\C>>CC=C=C=CCl  67.0 ± 0.4
C#C/C(Cl)=C\C>>C#CC#CC.Cl  71.3 ± 0.4
C#C/C(Cl)=C\C>>C/C=C1C=C\1Cl  79.8 ± 0.5
C=C1CC[C@@H](O)[C@]1(C)CC>>CC/C(C)=C(/C)CCC=O  49.1 ± 0.4
C[C@@H]1C(=O)[C@]1(C)OC=O>>C/C=C(\OC=O)C(C)=O  18.8 ± 0.4
C[C@@H]1C(=O)[C@]1(C)OC=O>>C/C=C(/C)C(=O)OC=O  34.4 ± 0.4
C[C@@H]1C(=O)[C@]1(C)OC=O>>C=C1C(=O)C1C.O=CO  57.4 ± 0.4